Computed reactions, easiest found (gas phase, electronic energies; relative to the pair in contact; machine-learned potential, ±3 kJ/mol)

reaction, reaction energy, barrier (kJ/mol)
FC(F)(F)CCBr.O=[N+]=O -> O=[N+](Br)OCCC(F)(F)F | -25 | 148